Calculated reactions and barriers (gas phase, no zero-point energy; relative to separate molecules; products apart, ions in contact)

reactant: CC[C:1]1=C(C)[C:2](C)([O:3][CH3:4])OC1
product: CC[CH:1]1CO[C:2](C)=C1C.[O:3]=[CH2:4]
bonds: broken C2-O3, C4-H5; formed C1-H5
reaction energy: 18.1 ± 0.5 kcal/mol
barrier: 49.9 ± 0.4 kcal/mol

reactant: CCC1=C(C)[C:1](C)([O:2]C)O[CH2:3]1
product: CCc1c(C)[c:1](C)o[cH:3]1.C[OH:2]
bonds: broken C1-O2, C3-H4; formed O2-H4
reaction energy: 6.4 ± 0.4 kcal/mol
barrier: 57.5 ± 0.4 kcal/mol

reactant: CCC1=C(C)[C:1]([CH3:2])([O:3]C)OC1
product: CCC1=C(C)[C:1](=[CH2:2])OC1.C[OH:3]
bonds: broken C1-O3, C2-H4; formed O3-H4
reaction energy: 18.8 ± 0.5 kcal/mol
barrier: 61.0 ± 0.4 kcal/mol

reactant: CCC1=C(C)C(C)(OC)[O:1][CH2:2]1
product: CCC1=C(C)C(C)(OC)[OH+:1][CH-:2]1
bonds: broken C2-H3; formed O1-H3
reaction energy: 76.5 ± 0.4 kcal/mol
barrier: 83.7 ± 0.5 kcal/mol

reactant: CS[NH:1][C:2]1(C=O)C[O:3]1
product: CS/[N:1]=[C:2](\C=O)C[OH:3]
bonds: broken N1-H4, C2-O3; formed O3-H4
reaction energy: -15.3 ± 0.6 kcal/mol
barrier: 41.0 ± 0.6 kcal/mol

reactant: CSN[C:1]1([CH:2]=O)C[O:3]1
product: CSN[C:1](C[OH:3])=[C:2]=O
bonds: broken C1-O3, C2-H4; formed O3-H4
reaction energy: -0.9 ± 0.6 kcal/mol
barrier: 59.8 ± 0.6 kcal/mol

reactant: O=CC1([NH:3][S:2][CH3:1])CO1
product: O=CC1([NH2:3])CO1.[CH2:1]=[S:2]
bonds: broken C1-H4, S2-N3; formed N3-H4
reaction energy: 17.0 ± 0.6 kcal/mol
barrier: 64.0 ± 0.6 kcal/mol

reactant: C=[C:3]=C1C(O)[NH:4]1.N/C=C/[C:1]1=[CH:2]N1
product: C=[C:3](C1=[N:4][C@H]1O)[C@:1]1(/C=C/N)N[CH2:2]1
bonds: broken N4-H5; formed C1-C3, C2-H5
reaction energy: -79.6 ± 0.8 kcal/mol
barrier: 11.0 ± 0.9 kcal/mol

reactant: C1=C(/[CH:2]=C/[NH2:1])N1.OC1NC1=[C:4]=[CH2:3]
product: O[C@@H]1N/C1=[CH:4]/[CH2:3][C@@H:2](C=[NH:1])C1=CN1
bonds: broken N1-H5; formed C2-C3, H5-C4
reaction energy: -29.6 ± 0.8 kcal/mol
barrier: 36.6 ± 0.8 kcal/mol

reactant: CC(=C=[N:1]C)C[PH2:2]
product: CC1=[C-][NH+:1](C)[PH:2]C1
bonds: broken P2-H3; formed N1-P2, N1-H3
reaction energy: 25.0 ± 0.5 kcal/mol
barrier: 39.4 ± 0.6 kcal/mol

reactant: CN=[C:1]=[C:2](C)C[PH2:3]
product: C/N=[CH:1]\[C:2]1(C)C[PH:3]1
bonds: broken P3-H4; formed C1-H4, C2-P3
reaction energy: -8.4 ± 0.5 kcal/mol
barrier: 39.6 ± 0.5 kcal/mol

reactant: CN=[C:1]=C(C)[CH2:2][PH2:3]
product: C/N=[C:1](/C(C)=[CH2:2])[PH2:3]
bonds: broken C2-P3; formed C1-P3
reaction energy: -9.6 ± 0.5 kcal/mol
barrier: 43.2 ± 0.5 kcal/mol

reactant: C1=C(N=[CH2:3])C1.CSN1[O:1][O:2]1
product: C1=C([N+]#[CH:3])C1.CSN([OH:1])[O-:2]
bonds: broken O1-O2, C3-H4; formed O1-H4
reaction energy: -17.7 ± 2.1 kcal/mol
barrier: 28.1 ± 2.1 kcal/mol

reactant: CN(C)C(=[CH2:1])[O:2][CH2:3][NH:4]O
product: CN(C)C([CH3:1])=[O:2].O[N:4]=[CH2:3]
bonds: broken O2-C3, N4-H5; formed C1-H5
reaction energy: -18.9 ± 0.6 kcal/mol
barrier: 25.9 ± 0.6 kcal/mol

reactant: C=[C:1](N(C)C)[O:2][CH2:3][NH:4]O
product: C=[C:1](N(C)C)[NH:4]O.[O:2]=[CH2:3]
bonds: broken C1-O2, C3-N4; formed C1-N4
reaction energy: 16.3 ± 0.6 kcal/mol
barrier: 55.4 ± 0.6 kcal/mol

reactant: C=C(O[CH2:1][NH:2][OH:3])N(C)C
product: C=C(O[CH:1]=[NH:2])N(C)C.[OH2:3]
bonds: broken C1-H4, N2-O3; formed O3-H4
reaction energy: -31.1 ± 0.6 kcal/mol
barrier: 62.9 ± 0.7 kcal/mol

reactant: C=C(N(C)C)[O:1][CH2:2][NH:3][OH:4]
product: C=C(N(C)C)[O:1][NH:3][CH2:2][OH:4]
bonds: broken O1-C2, N3-O4; formed O1-N3, C2-O4
reaction energy: -0.3 ± 0.6 kcal/mol
barrier: 71.2 ± 0.7 kcal/mol

reactant: C/[N:1]=C(\Br)[NH:2]O.ClCNN1CC1
product: C[NH:1]/C(Br)=[N:2]/O.ClCNN1CC1
bonds: broken N2-H3; formed N1-H3
reaction energy: -4.2 ± 0.8 kcal/mol
barrier: 18.1 ± 0.8 kcal/mol

reactant: C/N=C(\Br)[NH:1]O.ClCN[N:2]1CC1
product: C/N=C(\Br)[N-:1]O.ClCN[NH+:2]1CC1
bonds: broken N1-H3; formed H3-N2
reaction energy: 17.1 ± 0.9 kcal/mol
barrier: 19.6 ± 0.8 kcal/mol

reactant: C=[C:1]=C(N)N[PH:2][CH2:3][NH2:4]
product: C=[CH:1][C-](N)[NH+]=[PH:2].[CH2:3]=[NH:4]
bonds: broken P2-C3, N4-H5; formed C1-H5
reaction energy: 13.6 ± 0.6 kcal/mol
barrier: 37.0 ± 0.6 kcal/mol

reactant: C=[C:1]=[C:2](N)NPC[NH2:3]
product: C=[CH:1][C:2]1(N)NPC[NH:3]1
bonds: broken N3-H4; formed C1-H4, C2-N3
reaction energy: -26.8 ± 0.6 kcal/mol
barrier: 40.4 ± 0.6 kcal/mol

reactant: C=C=C([NH2:1])[NH:2]PCN
product: C=C=C([NH3+:1])[N-:2]PCN
bonds: broken N2-H3; formed N1-H3
reaction energy: 36.8 ± 0.6 kcal/mol
barrier: 50.5 ± 0.6 kcal/mol